Calculated reactions (electronic energies, gas phase; relative to separate molecules; closed-shell steps only; machine-learned potential)

{"reactant": "CNC(=O)S.NNC(N)=S", "reactions_ev": [{"product": "CN(C(=O)S)C(N)(S)NN", "barrier": 1.64, "error": 0.03, "type": "addition"}]}
{"reactant": "CC1(Cl)C=C=CCS1", "reactions_ev": [{"product": "C#C/C=C(/C)Cl.C=S", "barrier": 1.52, "error": 0.03, "type": "retro-[4+2] cycloaddition"}, {"product": "C=C1C=C=CCS1.Cl", "barrier": 1.56, "error": 0.03, "type": "loss of hydrogen chloride"}, {"product": "CC1=CC(Cl)C=CS1", "barrier": 1.6, "error": 0.03}, {"product": "C#CC=C.CC(=S)Cl", "barrier": 1.6, "error": 0.02, "type": "retro-[4+2] cycloaddition"}, {"product": "CC(Cl)=C=C=CCS", "barrier": 3.19, "error": 0.03}]}
{"reactant": "CNC1(N)OCCNO1", "reactions_ev": [{"product": "CNC(=N)ONCCO", "barrier": 1.82, "error": 0.03}, {"product": "C/N=C(\\N)ONCCO", "barrier": 1.97, "error": 0.03}, {"product": "C/N=C(/N)ONCCO", "barrier": 2.03, "error": 0.03}, {"product": "C/N=C(/N)OCCNO", "barrier": 2.43, "error": 0.03}, {"product": "CNC(=N)OCCNO", "barrier": 2.62, "error": 0.03}, {"product": "CN[C@@]1(N)OC[C@H](N)O1", "barrier": 3.22, "error": 0.03}]}
{"reactant": "C1=CCC=C1.S=C=S", "reactions_ev": [{"product": "S=C1S[C@@H]2C=C[C@H]1C2", "barrier": 1.07, "error": 0.03, "type": "[4+2] cycloaddition"}, {"product": "S=C(S)C1C=CC=C1", "barrier": 1.9, "error": 0.03, "type": "addition"}, {"product": "S=CSC1C=CC=C1", "barrier": 2.02, "error": 0.03, "type": "addition"}, {"product": "S=C1S[C@@H]2CC=C[C@H]12", "barrier": 2.13, "error": 0.02, "type": "[2+2] cycloaddition"}, {"product": "S=C1S[C@@H]2[C@@H]3C[C@H]1[C@@H]32", "barrier": 2.29, "error": 0.09}]}